[1,3] hydrogen shift: 23 computed examples (gas phase, no zero-point energy; closed-shell steps only)

(reaction energy, barrier; kcal/mol)
[BH3-]O/C(CBr)=[O+]\C>>BOC(CBr)OC  -25.1 ± 0.5  13.0 ± 0.5
C[C@@H](O)N1[C@@H](Cl)CC[C@H]1N=S>>C[C@@H](O)N1/C(=N/S)CC[C@@H]1Cl  -31.6 ± 2.1  45.7 ± 2.2
CCC(N)=C=C=COC#N>>CCC(=N)C=C=COC#N  -8.6 ± 0.7  49.2 ± 0.7
C/N=C/NN>>CN/C=N/N  -0.2 ± 0.3  50.6 ± 0.4
CS(=O)C1C=CCC1>>C[S+](O)[C-]1C=CCC1  25.5 ± 0.6  51.0 ± 0.6
CS(=O)C1CCC=C1C=O>>C[S+](O)[C-]1CCC=C1C=O  25.9 ± 0.7  53.2 ± 0.7
C=CC(C)(F)NC(=O)F>>C=CC(C)(F)/N=C(/O)F  20.0 ± 0.6  55.3 ± 0.6
C=C(NC1=CC1)OC(C)C>>C=C([N-]C1=CC1)[OH+]C(C)C  53.5 ± 0.7  57.3 ± 0.7
CC(=S)[C@@H]1[C@@H](C)C[C@@H]1N>>C/C(S)=C1\[C@@H](C)C[C@@H]1N  2.0 ± 0.6  59.6 ± 0.6
CO/C(F)=C/C(=O)C(C)O>>COC(F)=C=C(O)C(C)O  27.1 ± 0.7  62.3 ± 0.7
CS(=O)(=O)C1CCC=C1F>>C=S(=O)(O)C1CCC=C1F  46.7 ± 0.7  63.5 ± 0.7
CS(=O)(=O)C1CCC=C1C=O>>C=S(=O)(O)C1CCC=C1C=O  47.7 ± 0.8  64.3 ± 0.8
O=C1CC=C2CC12F>>OC1=CC=C2CC12F  0.6 ± 0.6  67.0 ± 0.6
CC(=O)C1CCC=C1S>>C/C(O)=C1\CCC=C1S  5.9 ± 0.6  68.9 ± 0.6
CC(=O)C1C=CCC1>>C=C(O)C1C=CCC1  11.6 ± 0.3  69.1 ± 0.3
CNC(C=O)CC=O>>CNC(C=O)/C=C/O  9.2 ± 0.6  70.5 ± 0.6
NC1=CCCC1C1CCC1>>N=C1CCCC1C1CCC1  -1.9 ± 0.7  71.9 ± 0.7
O=C[C@@H]1C[C@]12CCC=N2>>O/C=C1/CC12CCC=N2  22.1 ± 0.6  75.2 ± 0.6
C[C@@]12C[C@H](N)[C@@H]1N2>>C[C@@]12[CH-][C@H]([NH3+])[C@@H]1N2  72.8 ± 0.6  77.0 ± 0.5
C[C@@H](CBr)[C@@H]1OC(=O)C=C1F>>C[C@@H](CBr)[C@@H]1OC(O)=C=C1F  54.3 ± 0.8  78.1 ± 0.8
BOC(C)C(=O)C(C)(C)N>>BO/C(C)=C(\O)C(C)(C)N  10.8 ± 0.7  78.8 ± 0.7
C=C(NC1=CC1)OC(C)C>>C=C(N=C1CC1)OC(C)C  -9.8 ± 0.7  82.2 ± 0.7
CC(=N)CN1CC1>>C/C(N)=C\N1CC1  4.3 ± 0.5  86.7 ± 0.5